Calculated reactions (gas phase, electronic energies; products apart; closed-shell steps only; ±0.4 kcal/mol)

reactant: C[CH:1]1N=C[C][O:2]1
product: C/[CH:1]=N/C=C=[O:2]
bonds: broken C1–O2
reaction energy: -28.8 kcal/mol
barrier: 10.9 kcal/mol

reactant: C[CH:1]1N=C[C][O:2]1
product: C/[CH:1]=N\C=C=[O:2]
bonds: broken C1–O2
reaction energy: -27.3 kcal/mol
barrier: 12.0 kcal/mol

reactant: C[CH:1]1N=[CH:4][C:3][O:2]1
product: C/[CH:1]=N\[CH:4].[O+:2]#[C-:3]
bonds: broken C1–O2, C3–C4
reaction energy: 0.7 kcal/mol
barrier: 13.6 kcal/mol

reactant: C1=NC([CH3:1])O[C:2]1
product: C1=N[C@H]2O[C@@H:2]1[CH2:1]2
bonds: broken C1–H3; formed C1–C2, C2–H3
reaction energy: -7.1 kcal/mol
barrier: 64.5 kcal/mol

reactant: C[CH:1]1N=C[C:2]O1
product: C[C@:1]12N=C[C@H:2]1O2
bonds: broken C1–H3; formed C1–C2, C2–H3
reaction energy: 10.6 kcal/mol
barrier: 66.6 kcal/mol

reactant: O=C=[C:1]=CN[OH:2]
product: O=C=[CH:1]/C=[NH+]\[O-:2]
bonds: broken O2–H3; formed C1–H3
reaction energy: -8.8 kcal/mol
barrier: 9.2 kcal/mol

reactant: O=C=[C:1]=C[NH:2]O
product: O=C=[CH:1]/C=[N:2]/O
bonds: broken N2–H3; formed C1–H3
reaction energy: -17.5 kcal/mol
barrier: 40.5 kcal/mol

reactant: O=C=[C:1]=[CH:2][NH:3][OH:4]
product: O=C=[CH:1][CH2:2][N:3]=[O:4]
bonds: broken N3–H5, O4–H6; formed C1–H6, C2–H5
reaction energy: 1.9 kcal/mol
barrier: 53.9 kcal/mol

reactant: CN(C=S)/C(=C(\CN)[S:2][CH3:1])[CH3:3]
product: CN(C=S)C(C(CN)=[S:2])=[CH2:3].[CH4:1]
bonds: broken C1–S2, C3–H4; formed C1–H4
reaction energy: 18.1 kcal/mol
barrier: 67.8 kcal/mol

reactant: CS/C(CN)=[C:1](\[CH3:2])[N:3](C)C=[S:4]
product: C/[N:3]=C\[SH:4].CSC(CN)=[C:1]=[CH2:2]
bonds: broken C1–N3, C2–H5; formed S4–H5
reaction energy: 45.1 kcal/mol
barrier: 75.5 kcal/mol

reactant: C[CH:1]1C(S)=[C:4](F)O[CH:3]=[CH:2]1
product: C[C:1]1=C(S)[C@@:4]2(F)O[C@H:3]2[CH2:2]1
bonds: broken C1–H5; formed C2–H5, C3–C4
reaction energy: 6.0 kcal/mol
barrier: 71.2 kcal/mol

reactant: CC1[CH:1]=[CH:2]O[C:3](F)=[C:4]1[SH:5]
product: C[C@@H]1[C@@H:1]2[CH2:2]O[C@:3]3(F)[C@:4]12[S:5]3
bonds: broken S5–H6; formed C1–C4, C2–H6, C3–S5
reaction energy: 31.9 kcal/mol
barrier: 75.0 kcal/mol